Computed reactions and their energies (gas phase, electronic energies; reactants and products apart; closed-shell steps only; from a machine-learned potential, ±0.8 kcal/mol)

COC1NS1.ClCC1=CCN1

| product | reaction energy (kcal/mol) | kind |
|---|---|---|
| COC1NS1.ClCC1=NCC1 | -8.8 | hydrogen shift, carried by another molecule |